Calculated reactions (gas phase, no zero-point energy; closed-shell steps only)

reaction, barrier (kcal/mol)
C#Cc1ccc(C(=C)C)o1>>C#C[C@H]1C=C[C@]2(C=C2C)O1,104 ± 1
COC(=O)c1ccc(OS(=O)(=O)O)o1>>COC(=O)C1=CCC(=O)O1.O=S(=O)=O,25 ± 1
COC(=O)c1ccc(OS(=O)(=O)O)o1>>COC(=O)C(=O)C=C=COS(=O)(=O)O,99 ± 1
O=Cc1ccc(OC(F)(F)F)o1>>O=C=C/C=C\C(=O)OC(F)(F)F,67 ± 1
O=Cc1ccc(OC(F)(F)F)o1>>O=C=C=CCC(=O)OC(F)(F)F,93 ± 2
COc1ccc(OC(F)(F)F)o1>>COC=C=CC(=O)OC(F)(F)F,73 ± 1
COc1ccc(OC(F)(F)F)o1>>CO/C(=C\C=C=O)OC(F)(F)F,80 ± 1
COc1ccc(OC(F)(F)F)o1>>COc1ccc(F)o1.O=C(F)F,84 ± 1
NCc1ccc(CO)o1>>N/C=C/C=C\C(=O)CO,75 ± 1
NCc1ccc(CO)o1>>NCC(=O)/C=C\C=C/O,79 ± 1
NCc1ccc(CO)o1>>C=C1C=CC(O)(CN)O1,82 ± 1
NCc1ccc(CO)o1>>OC[C@H]1C=C[C@@]2(CN2)O1,82 ± 1
NCc1ccc(CO)o1>>NCC1C=C/C(=C\O)O1,84 ± 1
NCc1ccc(CO)o1>>C=O.NCc1ccco1,85 ± 2
NCc1ccc(CO)o1>>C=N.OCc1ccco1,91 ± 1
Oc1ccc(F)o1>>O=C1CC=C(F)O1,65 ± 1
Oc1ccc(F)o1>>O=C=C/C=C(\O)F,67 ± 1
Oc1ccc(F)o1>>O=C(F)C=C=CO,72 ± 1
Oc1ccc(F)o1>>O=C1C=CC(F)O1,89 ± 1